Calculated relative energies of isomers, kJ/mol (gas phase, no zero-point energy; best shapes found; machine-learned potential, ±3 kJ/mol)

| isomer | energy |
|---|---|
| CSC(=S)OCSCN=C=N | 0 |
| CSC1OCSCN(C#N)S1 | 48 |
| CS[C@@H]1O[C@H]2SCN(S1)C2=N | 56 |

---

| isomer | energy |
|---|---|
| C[C@@H]1CC[C@@H](F)OC1=O | 0 |
| CC(C=O)CCC(=O)F | 30 |
| CC(CCC=O)C(=O)F | 34 |
| CC(C/C=C\F)C(=O)O | 49 |
| CC(C/C=C/F)C(=O)O | 51 |
| CC1=C(O)OC(F)CC1 | 68 |
| CC(=C=O)CCC(O)F | 120 |

---

| isomer | energy |
|---|---|
| CPN1CCNC1C | 0 |
| C/C=N/CCNPC | 26 |
| C/C=N\CCNPC | 47 |
| C=NC(C)N(C)PC | 63 |

---

| isomer | energy |
|---|---|
| CC1=NSC(C)(C)N1 | 0 |
| C=C1CC(C)(N)NS1 | 54 |
| C=C(C)S/N=C(/C)N | 57 |
| CC(=N)N1SC1(C)C | 103 |
| C=C(N)NSC(=C)C | 117 |
| C=C(C)[SH+]/N=C(/C)[NH-] | 212 |